Isomers by computed energy, kcal/mol (electronic energies, gas phase; best shapes found)

C/C=C(/C=O)C(=O)SC  0.0
CSC(=O)C1(C=O)CC1  4.0 ± 0.6
CSC1=C(C=O)CCO1  5.2 ± 0.6
O/C=C1/CCOC12CS2  16.9 ± 0.7
CO/C=C1/CCOC1=S  17.6 ± 0.6

C=C1C(=O)CC1(C)O  0.0
C=CC1(O)CC(=O)C1  2.0 ± 0.3
C=C=C(O)CC(C)=O  8.7 ± 0.3
C#C[C@]1(O)C[C@]1(C)O  33.6 ± 0.3
C=C(C)OCC#CO  39.4 ± 0.3

CC(=C/CCl)/C=C/O  0.0
C=C/C(C)=C/C(O)Cl  0.8 ± 0.6
CC1=CC[C@H]1[C@@H](O)Cl  6.5 ± 0.6

C=C1OCC(Cl)=C1C  0.0
C=C/C(C)=C(/Cl)C=O  7.4 ± 0.6
CC#CCCC(=O)Cl  8.5 ± 0.6
C=C=C(C)C(=O)CCl  15.9 ± 0.6
C=C=C(C)C(Cl)C=O  23.6 ± 0.6
C#C/C(C)=C(\Cl)CO  32.6 ± 0.6
C=C=C(C)C1(Cl)CO1  42.5 ± 0.6